Computed reactions, easiest found (gas phase, no zero-point energy; reactants and products apart; from a machine-learned potential)

{
 "reactant": "C#CC(=C)C#C.S=C1NCCO1",
 "reactions_kj_mol": [
  {
   "product": "C#CC(=C=C)CSC1=NCCO1",
   "barrier": 113,
   "reaction_energy": -62,
   "error": 4,
   "type": "addition"
  },
  {
   "product": "C#CC1=C=CSC2(C1)NCCO2",
   "barrier": 141,
   "reaction_energy": -7,
   "error": 4,
   "type": "[4+2] cycloaddition"
  }
 ]
}

* * *

{
 "reactant": "C=NC(C)(N)F",
 "reactions_kj_mol": [
  {
   "product": "C=NC(C)=N.F",
   "barrier": 147,
   "reaction_energy": 60,
   "error": 2,
   "type": "loss of hydrogen fluoride"
  },
  {
   "product": "C=NC(=C)N.F",
   "barrier": 148,
   "reaction_energy": 83,
   "error": 2,
   "type": "loss of hydrogen fluoride"
  },
  {
   "product": "C=N.CC(=N)F",
   "barrier": 250,
   "reaction_energy": 74,
   "error": 2
  },
  {
   "product": "CN1NC1(C)F",
   "barrier": 380,
   "reaction_energy": 142,
   "error": 9
  }
 ]
}